Lowest calculated barriers found (gas phase, electronic energies; products apart; closed-shell steps only; machine-learned potential)

Reactions of CO/N=C/C(C)O

| product | barrier (kcal/mol) | reaction energy (kcal/mol) | kind |
|---|---|---|---|
| CONCC(C)=O | 50.9 ± 0.5 | -0.2 ± 0.5 |  |
| CON[C@H]1O[C@@H]1C | 57.8 ± 0.5 | +21.8 ± 0.5 |  |
| CON/C=C(\C)O | 69.1 ± 0.5 | +11.9 ± 0.5 | [1,3] hydrogen shift |
| C=C/C=N/OC.O | 71.5 ± 0.5 | +11.5 ± 0.5 | loss of water |

---

Reactions of C[C@H](Br)[C@@](C)(CO)[C@H](N)O

| product | barrier (kcal/mol) | reaction energy (kcal/mol) | kind |
|---|---|---|---|
| C[C@H](Br)[C@](C)(C=O)CO.N | 40.9 ± 0.7 | +7.8 ± 0.7 | loss of ammonia |
| Br.C=C[C@@](C)(CO)[C@H](N)O | 43.4 ± 0.7 | +20.1 ± 0.7 | loss of hydrogen bromide |
| CC(C)[C@](Br)(CO)[C@H](N)O | 49.5 ± 0.7 | -1.1 ± 0.7 |  |
| C[C@H](Br)[C@](C)(C=N)CO.O | 49.8 ± 0.7 | +10.2 ± 0.7 | loss of water |
| Br.C[C@@H]1O[C@@H](N)[C@]1(C)CO | 52.1 ± 0.7 | +23.8 ± 0.7 | loss of hydrogen bromide |
| C=C([C@H](N)O)[C@H](C)Br.CO | 84.0 ± 2.1 | +24.1 ± 0.7 | loss of methanol |
| C=O.C[C@H]([C@H](N)O)[C@H](C)Br | 91.7 ± 0.7 | +17.1 ± 0.7 | loss of formaldehyde |

---

Reactions of CNC(NOC)[SiH2]C(C)=O

| product | barrier (kcal/mol) | reaction energy (kcal/mol) | kind |
|---|---|---|---|
| CNC=N.CO[SiH2]C(C)=O | 27.5 ± 0.7 | -56.3 ± 0.7 |  |
| CN/C=N\[SiH2]C(C)=O.CO | 40.6 ± 0.7 | -44.5 ± 0.7 | loss of methanol |
| C=C(O)[SiH2]C(NC)NOC | 71.0 ± 0.7 | +6.5 ± 0.7 | [1,3] hydrogen shift |
| C.CNC1[SiH2]C(=O)N1OC | 87.9 ± 0.7 | +8.3 ± 0.7 | loss of methane |

---

Reactions of C[C@]1(F)[C@H](O)[C@@]12CCCS2

| product | barrier (kcal/mol) | reaction energy (kcal/mol) | kind |
|---|---|---|---|
| CC(F)(CO)C1=CCCS1 | 63.9 ± 2.1 | -13.4 ± 0.7 |  |

---

Reactions of C=C(C)N(CC)CC

| product | barrier (kcal/mol) | reaction energy (kcal/mol) | kind |
|---|---|---|---|
| C=C.CCN=C(C)C | 57.1 ± 0.6 | +15.8 ± 0.6 | loss of ethylene |
| C=C([CH2-])[NH+](CC)CC | 69.2 ± 0.6 | +52.9 ± 0.6 | [1,3] hydrogen shift |
| CCN1CCCC1C | 115.5 ± 0.6 | -13.7 ± 0.6 |  |

---

Reactions of CS(=O)(=O)C/C=[O+]/[B-](F)(F)F

| product | barrier (kcal/mol) | reaction energy (kcal/mol) | kind |
|---|---|---|---|
| CS(=O)(=O)CC(F)OB(F)F | 34.4 ± 0.8 | +1.4 ± 0.8 | [1,3] shift of a group |
| CS(=O)(=[OH+])/C=C/O[B-](F)(F)F | 49.9 ± 0.8 | +21.7 ± 0.8 | [1,3] hydrogen shift |
| CS(=O)(=O)/C=C\O.FB(F)F | 52.7 ± 0.8 | +9.1 ± 0.8 |  |
| C=S(C)(=O)/[O+]=C/O[B-](F)(F)F | 52.8 ± 0.8 | +39.6 ± 0.8 | [1,3] shift of a group |
| C=S(=O)(O)C/C=[O+]/[B-](F)(F)F | 65.9 ± 0.8 | +45.6 ± 0.8 | [1,3] hydrogen shift |